Lowest calculated barriers found (gas phase, no zero-point energy; products apart; ±0.04 eV)

reaction, barrier, reaction energy (eV)
COP(=O)(OC)O/C=C/OC(C)=O >> COP(=O)(OC)OC(C=O)C(C)=O  2.37  -0.07
COP(=O)(OC)O/C=C/OC(C)=O >> C=C=O.COP(=O)(OC)O/C=C/O  3.16  1.57
COP(=O)(OC)O/C=C/OC(C)=O >> C=C(O)O/C=C/OP(=O)(OC)OC  3.33  1.21